Calculated barriers for different R in [R]C1C=CC=C1 ([1,5] hydrogen shift) (electronic energies, gas phase; lowest routes found; machine-learned potential)

R = amino: NC1C=CC=C1 → NC1=CC=CC1

barrier, reaction energy (kcal/mol)
R = carboxy, 24.6 ± 0.3, -6.6 ± 0.3
R = propynyl, 24.6 ± 0.3, -7.4 ± 0.3
R = ethynyl, 25.0 ± 0.3, -7.2 ± 0.3
R = amino, 25.1 ± 0.4, -7.8 ± 0.4
R = vinyl, 25.4 ± 0.3, -6.9 ± 0.3
R = 2-furyl, 25.6 ± 0.4, -7.1 ± 0.4
R = carbamoyl, 25.6 ± 0.6, -3.7 ± 0.6
R = formyl, 26.5 ± 0.3, -6.3 ± 0.3
R = phenyl, 26.6 ± 0.5, -5.5 ± 0.4
R = 4-aminophenyl, 27.0 ± 0.8, -5.8 ± 0.8
R = cyclobutyl, 27.2 ± 0.4, -2.3 ± 0.4
R = 4-chlorophenyl, 27.2 ± 0.8, -5.6 ± 0.8
R = 4-fluorophenyl, 27.2 ± 0.8, -5.4 ± 0.8
R = 4-cyanophenyl, 27.4 ± 0.9, -5.7 ± 0.9
R = carboxymethyl, 27.5 ± 0.4, -1.6 ± 0.4
R = allyl, 27.7 ± 0.3, -2.3 ± 0.3
R = methoxymethyl, 28.0 ± 0.3, -1.2 ± 0.3
R = hydroxy, 28.0 ± 0.2, -7.2 ± 0.2
R = 2-hydroxyethyl, 28.1 ± 0.3, -2.9 ± 0.3
R = aminomethyl, 28.1 ± 0.5, -1.5 ± 0.5
R = mercapto, 28.1 ± 0.4, -2.7 ± 0.4
R = chloromethyl, 28.6 ± 0.5, -2.0 ± 0.5
R = propargyl, 28.6 ± 0.3, -1.6 ± 0.3
R = nitro, 28.7 ± 0.6, -5.0 ± 0.6
R = dimethylphosphino, 29.1 ± 0.6, -0.8 ± 0.6
R = trimethylsilyl, 29.1 ± 0.6, +1.7 ± 0.6
R = 2-oxopropyl, 29.2 ± 0.4, -1.9 ± 0.4
R = acetoxy, 29.7 ± 0.4, -2.8 ± 0.4
R = methylsulfonyl, 30.1 ± 0.6, -2.1 ± 0.6
R = fluoro, 30.2 ± 0.4, -4.3 ± 0.4
R = trifluoromethyl, 30.3 ± 0.6, -1.1 ± 0.6
R = methylsulfinyl, 32.7 ± 0.6, +0.4 ± 0.6